Substituent effects on [R]C=CC=C with silane (addition), computed (gas phase, electronic energies; relative to separate molecules; lowest routes found; machine-learned potential, ±0.5 kcal/mol)

R = cyanomethyl: C=C/C=C/CC#N.[SiH4] → C/C=C\C([SiH3])CC#N

barrier, kcal/mol
C=C/C=C/c1ccc(C(F)(F)F)cc1.[SiH4] → C/C=C\C([SiH3])c1ccc(C(F)(F)F)cc1: 32
C=C/C=C/N.[SiH4] → C/C=C\C(N)[SiH3]: 32
C=C/C=C/C#CC.[SiH4] → CC#CC([SiH3])/C=C\C: 32
C=CC=C.[SiH4] → C/C=C\C[SiH3]: 33
C=C/C=C/Cl.[SiH4] → C/C=C\C([SiH3])Cl: 33
C=C/C=C/C.[SiH4] → C/C=C\C(C)[SiH3]: 33
C=C/C=C/CF.[SiH4] → C/C=C\C([SiH3])CF: 33
C=C/C=C/P(C)C.[SiH4] → C/C=C\C([SiH3])P(C)C: 34
C=C/C=C/CC#N.[SiH4] → C/C=C\C([SiH3])CC#N: 34